Calculated reaction path (gas phase, electronic energies; machine-learned potential, ±0.6 kcal/mol)

C=C(CC)[C@H](O)[C@H](C)N → CC/C(C)=C/O.CC=N

24
reactant, positions in Å
C -1.378 -1.293 1.123
C -0.880 -0.400 0.264
C -1.421 1.000 0.126
C -2.729 1.269 0.852
C 0.266 -0.753 -0.661
O 0.737 -2.074 -0.475
C 1.425 0.259 -0.569
C 2.499 -0.053 -1.594
N 2.035 0.327 0.755
H -0.992 -2.301 1.165
H -2.205 -1.052 1.774
H -1.546 1.213 -0.940
H -0.667 1.711 0.474
H -2.621 1.144 1.929
H -3.515 0.596 0.512
H -3.055 2.291 0.670
H -0.113 -0.731 -1.688
H 1.041 -2.141 0.435
H 1.017 1.246 -0.792
H 2.082 -0.055 -2.599
H 2.928 -1.037 -1.409
H 3.291 0.692 -1.543
H 2.621 -0.482 0.920
H 1.336 0.355 1.487

24
transition state, 53 kcal/mol above the reactant
C -0.310 -0.957 1.320
C -0.748 -0.386 0.111
C -1.516 0.910 0.153
C -2.869 0.782 0.846
C -0.173 -0.731 -1.091
O 0.406 -1.949 -1.338
C 1.666 0.595 -0.505
C 2.647 -0.256 -1.248
N 1.753 0.606 0.835
H 0.070 -1.976 1.336
H -0.819 -0.679 2.234
H -1.659 1.274 -0.866
H -0.920 1.666 0.676
H -2.750 0.487 1.887
H -3.485 0.031 0.355
H -3.403 1.730 0.827
H -0.450 -0.235 -2.010
H 0.412 -2.454 -0.521
H 1.272 1.472 -1.010
H 2.347 -0.435 -2.277
H 2.771 -1.214 -0.751
H 3.615 0.249 -1.244
H 0.991 -0.232 1.287
H 1.306 1.438 1.209

24
product, 12 kcal/mol relative to the reactant
C -0.367 -1.204 1.136
C -0.799 -0.469 -0.098
C -1.496 0.847 0.104
C -2.911 0.709 0.664
C -0.570 -0.908 -1.337
O 0.057 -2.070 -1.697
C 2.184 1.084 -0.206
C 2.932 -0.099 -0.720
N 2.106 1.333 1.041
H -0.061 -2.234 0.949
H -1.175 -1.250 1.866
H -1.536 1.385 -0.846
H -0.900 1.459 0.788
H -2.909 0.203 1.628
H -3.536 0.132 -0.016
H -3.370 1.687 0.805
H -0.871 -0.345 -2.209
H 0.279 -2.559 -0.900
H 1.708 1.718 -0.958
H 2.265 -0.749 -1.287
H 3.372 -0.651 0.108
H 3.722 0.224 -1.400
H 0.474 -0.687 1.605
H 1.561 2.178 1.197

Bond lengths, start to saddle to product (Å; atoms in order): C5–C7 1.54, 2.34, 3.58; N9–H23 1.01, 1.22, 2.66; C1–H23 4.09, 1.49, 1.09